Calculated reactions (electronic energies, gas phase; relative to the pair in contact; products in contact; from a machine-learned potential, ±0.7 kcal/mol)

reactant: C[O:3][O:2][CH2:1][O:4]C(F)(F)F.[OH-:5]
product: C[O:3][CH:1]=[O:2].FC(F)(F)[O-:4].[OH2:5]
bonds: broken C1-O4, C1-H6, O2-O3; formed C1-O3, H6-O5
reaction energy: -124.6 kcal/mol
barrier: 4.1 kcal/mol

reactant: FC(F)(F)[O:5][CH2:1][O:2][O:3][CH3:4].[OH-:6]
product: FC(F)(F)[O-:5].[CH2:1]=[O:2].[O:3]=[CH2:4].[OH2:6]
bonds: broken C1-O5, O2-O3, C4-H7; formed H7-O6
reaction energy: -95.5 kcal/mol
barrier: 10.2 kcal/mol

reactant: COO[CH2:1][O:2]C(F)(F)F.[OH-:3]
product: COO[CH2:1][OH:3].FC(F)(F)[O-:2]
bonds: broken C1-O2; formed C1-O3
reaction energy: -55.1 kcal/mol
barrier: 10.9 kcal/mol